Loss of ketene: 6 computed examples (gas phase, electronic energies; products apart; closed-shell steps only)

barrier, reaction energy in kcal/mol
COB(CO)C(=O)CO | C=C=O.COB(O)CO | 49.1 ± 0.6 | -23.1 ± 0.6
CN1C(=O)C[C@H]2O[C@H]21 | C/N=C/C=O.C=C=O | 51.8 ± 0.6 | 36.0 ± 0.6
CCCC(=O)C#CC(C)=O | C#CC(=O)CCC.C=C=O | 84.2 ± 0.4 | 27.9 ± 0.4
CSC1(C(C)=O)NC=NC1=O | C=C=O.CSc1[nH]cnc1O | 47.8 ± 0.8 | 29.2 ± 0.8
C/C=C\SC(C)=O | C=C=O.CCC=S | 64.8 ± 0.5 | 34.2 ± 0.5
CCCC(=S)SCC(C)=O | C=C=O.CCCC(=S)SC | 93.9 ± 0.7 | 27.0 ± 0.7